Calculated reactions (gas phase, no zero-point energy; relative to separate molecules; closed-shell steps only)

Reactions of C=C(Cl)C(C)(CCO)C(=S)Br

| product | barrier (eV) |
|---|---|
| C=C(Cl)[C@@]1(C)CCO[C@]1(S)Br | 1.53 ± 0.03 |
| C[C@@]1(Cl)OCC[C@]1(C)C(=S)Br | 2.44 ± 0.03 |
| CC1(Br)SCC(Cl)=C1CCO | 2.45 ± 0.03 |
| C[C@@]1(C(=S)Br)CCOC[C@@H]1Cl | 2.66 ± 0.03 |
| C[C@@]1(C(=S)Br)CCOC[C@H]1Cl | 2.90 ± 0.04 |
| C=CC(C)(C(=C)Cl)C(=S)Br.O | 3.23 ± 0.03 |
| C=C(Cl)C(C)(C)C(=S)Br.C=O | 4.11 ± 0.03 |


Reactions of C=CC[C@@H]1C(C)(C)[C@]1(C)O

| product | barrier (eV) |
|---|---|
| C=CCCC(C)(C)C(C)=O | 3.04 ± 0.02 |
| C=C/C=C/C(C)(O)C(C)C | 3.18 ± 0.09 |
| C=CCC(C(=C)O)C(C)C | 3.99 ± 0.02 |
| C.C=CCC1C(=O)C1(C)C | 4.16 ± 0.02 |
| CC1(C)[C@H]2CCCC[C@@]21O | 5.07 ± 0.02 |


Reactions of C/[O+]=C\CC(C)=O

| product | barrier (eV) |
|---|---|
| C=C(C)/[O+]=C/OC | 1.25 ± 0.01 |
| C/[O+]=C(/C)CC=O | 1.80 ± 0.02 |
| COC(C)CC#[O+] | 2.34 ± 0.01 |
| C=[O+]CCC(C)=O | 2.36 ± 0.01 |
| C=C(O)C/C=[O+]\C | 3.16 ± 0.02 |
| C/C=[O+]\C.C=C=O | 3.26 ± 0.01 |
| CC1=[O+]C(C)OC1 | 3.73 ± 0.01 |
| COC1=[O+]C(C)C1 | 3.74 ± 0.01 |


Reactions of CCSB(C)OC

| product | barrier (eV) |
|---|---|
| C=O.CBSCC | 2.97 ± 0.02 |
| CB(O)SC(C)C | 4.71 ± 0.09 |


Reactions of CNOC1=C(C=O)CC=C1C

| product | barrier (eV) |
|---|---|
| C=N.CC1=CCC(C=O)C1=O | 1.22 ± 0.04 |
| CNOC1=C(C)C=CC1C=O | 1.66 ± 0.03 |
| CNOC1=C(C)C=C/C1=C\O | 1.87 ± 0.03 |
| CC1=CCC(=C=O)C1=O.CN | 2.45 ± 0.10 |


Reactions of CC(C=O)CO.CON(C)PC

| product | barrier (eV) |
|---|---|
| CON(C)P(C)OCC(C)CO | 1.78 ± 0.04 |
| CCCO.CON(C)P(C)C=O | 3.31 ± 0.04 |


Reactions of C=C(C)C#CC(ON)C(C)=O

| product | barrier (eV) |
|---|---|
| C=C(C)C=C=CC(C)=O.N=O | 1.93 ± 0.03 |
| C=C(C)C#C/C(ON)=C(\C)O | 2.00 ± 0.03 |
| C=C(C)c1cc(ON)c(C)o1 | 2.46 ± 0.03 |
| CC1=C=C2[C@@H](ON)[C@]2(C)OC1 | 2.78 ± 0.03 |


Reactions of C=NCCCF.CC(F)C=O

| product | barrier (eV) |
|---|---|
| C/C(F)=C\OCNCCCF | 1.36 ± 0.03 |
| CC(F)COC/N=C/CCF | 1.49 ± 0.03 |
| CC(F)C(=O)N(C)CCCF | 2.23 ± 0.03 |
| C=NC[C@@H](CF)[C@@H](O)[C@H](C)F | 3.52 ± 0.03 |


Reactions of CC(C)(O)CS.O=C1CC(S)O1

| product | barrier (eV) |
|---|---|
| CC(C)(O)CS[C@@]1(O)C[C@@H](S)O1 | 1.75 ± 0.04 |
| CC(C)(CS)OC(=O)CC(O)S | 1.81 ± 0.04 |


Reactions of C=NC[C@@H]1O[C@H]1CC#N

| product | barrier (eV) |
|---|---|
| C=NCC(O)/C=C/C#N | 2.54 ± 0.03 |
| C=NCC(O)/C=C\C#N | 2.57 ± 0.03 |
| C=NCCC(=O)CC#N | 2.69 ± 0.09 |
| C=N/C=C\C(O)CC#N | 2.75 ± 0.03 |
| C=NCC(=O)CCC#N | 2.78 ± 0.09 |
| C=C=NC(C=O)CN=C | 2.84 ± 0.03 |


Reactions of C/[NH+]=C(\S)O[BH2-]C(C)/N=N/O

| product | barrier (eV) |
|---|---|
| C[NH2+]C(=S)O[BH2-]C(C)/N=N/O | 1.75 ± 0.03 |


Reactions of C=C=C(Cl)B1CC1

| product | barrier (eV) |
|---|---|
| ClC#CCB1CC1 | 0.94 ± 0.02 |
| C=C=C(Cl)BC=C | 1.80 ± 0.02 |
| ClCC#CB1CC1 | 2.32 ± 0.09 |